Isomers, calculated energies in kJ/mol (gas phase, electronic energies; best shapes found; machine-learned potential, ±3 kJ/mol)

| isomer | energy |
|---|---|
| C=C(CCC)/N=C/C | 0 |
| C=C/N=C(\C)CCC | 4 |
| C=CNC(=C)CCC | 16 |

| isomer | energy |
|---|---|
| C=C[C@H]1CCN=N[C@H]1C | 0 |
| C=CC(C)/C(C)=N\N=C | 14 |
| C=C/C=C/CN/N=C/C | 36 |
| C[C@H]1C2CC=NN1[C@H]2C | 38 |

| isomer | energy |
|---|---|
| N#C[C@](F)(Cl)[C@H](CN)N=C=O | 0 |
| N=C1NC[C@@]2(NC2=O)[C@@]1(F)Cl | 89 |
| N#CC(F)(Cl)C(=O)C(=N)CN | 99 |
| N#C[C@](F)(Cl)[C@@]1(CN)NC1=O | 140 |
| N#C[C@](F)(Cl)[C@@]1(CN)N=C1O | 173 |

| isomer | energy |
|---|---|
| C/C=C/C(N)=N/CCN | 0 |
| C/C=C/C1(N)NCCN1 | 13 |
| CC1CC(=N)N1CCN | 23 |
| CCC1C(=N)N1CCN | 124 |